Calculated relative energies of isomers, kcal/mol (gas phase, no zero-point energy; best shapes found; machine-learned potential, ±0.6 kcal/mol)

isomer,energy
C=C1NOP(F)OC1C,0
ONC1=COP(F)CC1,17
C/C(=N/O)C1CP(F)O1,17
C=C(NO)C1CP(F)O1,32